Calculated reactions, lowest barriers found (gas phase, no zero-point energy; reactants and products apart; closed-shell steps only; from a machine-learned potential)

# B[SiH2]C(=C)C
- B/C=C(/C)[SiH3]: barrier 29.0 ± 0.4 kcal/mol, ΔE -10.3 ± 0.3 kcal/mol
- BCC(=C)[SiH3]: barrier 37.4 ± 0.4 kcal/mol, ΔE -7.3 ± 0.3 kcal/mol

* * *

# CS/C=C/OC(Cl)CC(C)C
- CC(C)/C=C/Cl.CSCC=O: barrier 49.8 ± 0.8 kcal/mol, ΔE 9.4 ± 0.8 kcal/mol
- C=CSC.CC(C)CC(=O)Cl: barrier 94.2 ± 0.8 kcal/mol, ΔE -4.3 ± 0.8 kcal/mol

* * *

# CCOC(F)C(C)(C)ON
- C=C.CC(C)(ON)C(O)F: barrier 71.6 ± 0.7 kcal/mol, ΔE 16.7 ± 0.7 kcal/mol

* * *

# C#CSSSC.CC(P)CBr
- CSSS[C]CC(C)(P)CBr: barrier 54.3 ± 2.1 kcal/mol, ΔE -3.6 ± 0.8 kcal/mol

* * *

# C/C(=C/O)C(C)NS
- C/C=C(\C)C=O.NS: barrier 31.9 ± 0.6 kcal/mol, ΔE 9.2 ± 0.6 kcal/mol
- C.C/C(C=O)=C\NS: barrier 60.0 ± 0.6 kcal/mol, ΔE 6.2 ± 0.6 kcal/mol
- C[C@@H]1[C@@H](C)NS[C@@H]1O: barrier 60.5 ± 2.1 kcal/mol, ΔE -15.0 ± 0.6 kcal/mol
- C[C@H](C=O)[C@@H](C)NS: barrier 68.7 ± 0.6 kcal/mol, ΔE -4.2 ± 0.6 kcal/mol

* * *

# C=C/C(=C\NC)C(=N)C(=C)C
- C=C(C)C(=N)C(/C=N/C)=C/C: barrier 27.1 ± 0.8 kcal/mol, ΔE -2.5 ± 0.8 kcal/mol